Loss of hydrogen chloride, calculated (gas phase, electronic energies; products apart; closed-shell steps only; machine-learned potential)

(barrier, reaction energy; kcal/mol)
- FC1=CCNC1Cl → Cl.FC1=CCN=C1: 19.6 ± 0.5, 9.0 ± 0.5
- OCCOC(O)Cl → Cl.O=COCCO: 14.5 ± 0.5, -3.5 ± 0.5
- CCCNC(Cl)=C=O → CCCN=C=C=O.Cl: 48.3 ± 2.1, 28.7 ± 0.6
- C=NC(S)(Cl)NC → C=NC(=S)NC.Cl: 4.7 ± 0.5, -8.0 ± 0.5
- C[C@H](Cl)[C@H]1CCO1 → C/C=C1/CCO1.Cl: 60.9 ± 0.5, 16.7 ± 0.5
- CC(C)(Cl)CC#N → C=C(C)CC#N.Cl: 56.4 ± 0.5, 21.0 ± 0.5
- NC(C(=O)NCCl)c1cccs1 → C=NC(=O)C(N)c1cccs1.Cl: 42.0 ± 0.9, 29.7 ± 0.8
- C=NC(S)(Cl)NC → C=N/C(S)=N\C.Cl: 50.5 ± 0.5, 8.6 ± 0.5
- C=CC(C)(Cl)COC → C=C/C(C)=C/OC.Cl: 51.3 ± 0.6, 11.7 ± 0.6
- C=C[C@H](C)[Si@@](C)(Cl)CC → C=C/C(C)=[Si](/C)CC.Cl: 77.9 ± 0.6, 74.4 ± 0.6
- CC(=O)CC(N)C(=O)NCCCl → C=CNC(=O)C(N)CC(C)=O.Cl: 62.1 ± 0.8, 17.0 ± 0.8
- B/C(=C/OCC)C(C)(Cl)OC → B/C(=C/OCC)C(=C)OC.Cl: 24.1 ± 0.8, 16.4 ± 0.8
- C=CP[C@H]1CC[C@@](N)(Cl)O1 → C=CPC1CCC(=N)O1.Cl: 11.8 ± 0.7, 7.9 ± 0.7
- C[C@H]1C[C@@H](Cl)C(=C=S)C1=S → CC1C=CC(=C=S)C1=S.Cl: 46.2 ± 0.8, 14.6 ± 0.7
- C=C[C@H](CC)[C@@H](S)Cl → C=CC(C=S)CC.Cl: 44.4 ± 0.6, 16.7 ± 0.6